Easiest reactions found, calculated (gas phase, electronic energies; relative to separate molecules)

reaction, barrier, reaction energy (kJ/mol)
CC1=COSC1.N=C1CC1=S -> CC1=CSO[C@H]1S[C@H]1CC1=N | 59 ± 3 | -143 ± 3
CC1=COSC1.N=C1CC1=S -> C=C1CSO[C@H]1S[C@H]1CC1=N | 67 ± 3 | -116 ± 3
CC1=COSC1.N=C1CC1=S -> CC1=CSO[C@H]1[C@@]1(N)CC1=S | 86 ± 9 | -146 ± 3